Calculated reaction energies (gas phase, electronic energies; reactants and products apart; machine-learned potential, ±0.02 eV)

reactant: N/N=C/C1=C[CH:1](O)[CH2:2]1
product: N/N=C/C(/C=[CH:1]/O)=[CH2:2]
bonds: broken C1–C2
reaction energy: -0.45 eV

reactant: N/N=C/C1=C[CH:1](O)[CH2:2]1
product: N/N=C/C(/C=[CH:1]\O)=[CH2:2]
bonds: broken C1–C2
reaction energy: -0.68 eV

reactant: OC1C=C(/[CH:3]=[N:2]/[NH2:1])C1
product: OC1C=C([C:3]#[N:2])C1.[NH3:1]
bonds: broken N1–N2, C3–H4; formed N1–H4
reaction energy: -0.68 eV

reactant: N/N=C/C1=[CH:1][CH:2]([OH:3])C1
product: N/N=C/C(C[CH:2]=[O:3])=[CH2:1]
bonds: broken C1–C2, O3–H4; formed C1–H4
reaction energy: -0.72 eV

reactant: N/N=C/C1=C[CH:1]([OH:2])[CH2:3]1
product: N/N=C/C(=C/[CH:1]=[O:2])[CH3:3]
bonds: broken C1–C3, O2–H4; formed C3–H4
reaction energy: -0.90 eV


reactant: CNCN[PH2:1].FC(S)[SiH3:2]
product: CNCN[PH:1][SiH2:2]C(F)S.[H:3][H:4]
bonds: broken P1–H3, Si2–H4; formed P1–Si2, H3–H4
reaction energy: +0.06 eV

reactant: C[NH:1][CH2:2]NP.FC(S)[SiH3:3]
product: C[NH:1][SiH2:3]C(F)S.PN[CH3:2]
bonds: broken N1–C2, Si3–H4; formed N1–Si3, C2–H4
reaction energy: -1.04 eV